Calculated reactions, lowest barriers found (gas phase, electronic energies; relative to separate molecules; from a machine-learned potential, ±4 kJ/mol)

{"reactant": "C=P.COCC1=CC(=O)OC1=O", "reactions_kj_mol": [{"product": "CO/C=C1\\C(=O)OC(=O)C1PC", "barrier": 96, "reaction_energy": -133, "type": "addition"}, {"product": "COCC1=CC(=O)CPOC1=O", "barrier": 136, "reaction_energy": -97}, {"product": "COCC1=CC(=O)OPCC1=O", "barrier": 173, "reaction_energy": -102}, {"product": "COCC1=C2OCPC1C(=O)O2", "barrier": 175, "reaction_energy": 146, "type": "[4+2] cycloaddition"}, {"product": "COCC12C=C(OPC1)OC2=O", "barrier": 175, "reaction_energy": 89, "type": "[4+2] cycloaddition"}, {"product": "COCC12C=C(OCP1)OC2=O", "barrier": 179, "reaction_energy": 135, "type": "[4+2] cycloaddition"}, {"product": "C=POC1C=C(COC)C(=O)O1", "barrier": 194, "reaction_energy": -72, "type": "addition"}, {"product": "C=POC(=O)/C=C(\\C=O)COC", "barrier": 209, "reaction_energy": -34}]}